Computed reactant, transition state and product (gas phase, no zero-point energy; ±0.6 kcal/mol)

C=CC(F)N(O)C=C → C=CC(F)/[N+]([O-])=C/C ([1,4] hydrogen shift)

Reactant (Å):
C 1.227 -0.403 2.476
C 0.459 0.237 1.600
C 0.894 0.477 0.192
F 0.687 1.839 -0.099
N 0.211 -0.326 -0.768
O 0.760 -0.101 -2.039
C -1.191 -0.316 -0.763
C -1.975 -0.310 -1.840
H 0.905 -0.563 3.494
H 2.197 -0.789 2.193
H -0.501 0.645 1.887
H 1.958 0.299 0.059
H 0.514 0.809 -2.268
H -1.604 -0.377 0.234
H -1.573 -0.288 -2.840
H -3.043 -0.362 -1.709

Transition state (Å), 33.1 kcal/mol above it:
C 1.576 -0.809 2.312
C 0.570 -0.179 1.717
C 0.761 0.631 0.480
F 0.349 1.929 0.732
N 0.009 0.109 -0.634
O 0.668 -0.124 -1.778
C -1.297 0.228 -0.805
C -1.702 0.024 -2.142
H 1.421 -1.400 3.203
H 2.582 -0.755 1.918
H -0.441 -0.229 2.104
H 1.795 0.651 0.151
H -0.332 0.258 -2.472
H -1.867 0.672 -0.001
H -1.498 -0.957 -2.565
H -2.668 0.423 -2.418

Product (Å), at -3.8 kcal/mol:
C 1.678 -1.095 2.081
C 0.631 -0.365 1.714
C 0.727 0.702 0.682
F 0.087 1.833 1.123
N 0.099 0.257 -0.585
O 0.827 -0.559 -1.241
C -1.093 0.646 -0.933
C -1.671 0.128 -2.196
H 1.583 -1.880 2.816
H 2.651 -0.934 1.641
H -0.356 -0.522 2.130
H 1.751 0.946 0.419
H -1.114 0.510 -3.052
H -1.581 1.347 -0.278
H -1.582 -0.958 -2.228
H -2.712 0.419 -2.288

Bond lengths, start to saddle to product (Å; atoms in order): O6–H13 0.97, 1.28, 2.86; C8–H13 2.76, 1.43, 1.09